Calculated relative energies of isomers, kJ/mol (gas phase, no zero-point energy; best shapes found)

CC1COCNC1=S  0
CC1=C(S)NCOC1  47 ± 2
C=N/C(S)=C(/C)CO  102 ± 2
CC1=C([S-])[NH2+]COC1  128 ± 2
CC1=C([SH2+])[N-]COC1  335 ± 2

C#CCc1cccnc1SC  0
C[S+]1C=C[CH-]c2cccnc21  18 ± 3
CSc1ncccc1C1C=C1  81 ± 3

C=C(C)C(F)Cl  0
C/C(=C/F)CCl  5 ± 2
C/C=C(/F)CCl  7 ± 2
C=C(CF)CCl  14 ± 2

N=CC1=NCCC(N)=C1  0
N=CC1=NCCC(=N)C1  15 ± 3
CC/N=C(/C=N)CC#N  38 ± 3
N=C[C@@]12C[C@]1(N)CC=N2  78 ± 3
N=C=C1CC(=N)CCN1  98 ± 3

C=C1CN=CCC1=O  0
C=CC1=CC=NCO1  40 ± 2
C=C[C@@]12C[C@@H]1N=CO2  83 ± 2
C=C[C@@]12CC=N[C@@H]1O2  98 ± 2
C=NC1CC(=O)C1=C  107 ± 2
CC#CC/C=N\C=O  118 ± 2
C=C=C1CC=NCO1  154 ± 2
C=C=C=C/C=N\CO  216 ± 2

CC(=O)Nc1cccnc1N  0
CC(=O)NC1=CCC=NC1=N  91 ± 3
C/C(O)=N/C1C=CC=NC1=N  171 ± 3
CC(O)/N=C1/C=CC=NC1=N  207 ± 3

CC([SiH3])=C=CCBr  0
CC#CC(C)([SiH3])Br  6 ± 2
CC#CC([SiH3])CBr  8 ± 2
CC#CCC([SiH3])Br  8 ± 2

CC1(C)CO/C1=C/CF  0
CC(C)(C#CCF)CO  39 ± 3
C=C=C(F)C(C)(C)CO  44 ± 3

C=CC(=N)/C=C(/C=C)CO  0
C=C/C(=C/C1=CCN1)CO  72 ± 3
C=CC1=C[C@@H]2NC[C@H]2OC1  94 ± 3

CC1CCC(C)(C)O1  0
CC1(C)CCCCO1  7 ± 1
CC(C)CCCC=O  29 ± 1
C=CCCC(C)(C)O  56 ± 1
CC(C)=CCCCO  66 ± 1
C=C(C)CCCCO  75 ± 1
C=C(C)OCCCC  81 ± 1